Computed reactions and their energies (gas phase, no zero-point energy; reactants and products apart; ±3 kJ/mol)

CC[C@@]12O[C@H]1CS[C@@H]2F
* CC[C@H]1C(=O)CS[C@@H]1F, ΔE -358 kJ/mol
* CC[C@H]1CS[C@H](F)C1=O, ΔE -341 kJ/mol


CC1C=C(N)S1.O=CC=C=S
* C[C@@H]1SC(=N)[C@H]1S/C=C\C=O, ΔE -128 kJ/mol  (addition)


CCCC(C#N)/N=C(/C)F
* C=C=NC(C#N)CCC.F, ΔE 127 kJ/mol  (loss of hydrogen fluoride)
* C=C(F)NC(C#N)CCC, ΔE 48 kJ/mol  ([1,3] hydrogen shift)
* CCCC1(/N=C(/C)F)C=N1, ΔE 161 kJ/mol